Calculated reactions (electronic energies, gas phase; closed-shell steps only)

Start: C=COC(N)(O)CC
- CC=O.CCC(N)=O: barrier 1.01 ± 0.02 eV
- C=CO.CCC(N)=O: barrier 1.26 ± 0.02 eV
- CC=O.CCC(=N)O: barrier 1.28 ± 0.02 eV
- C=COC(=O)CC.N: barrier 1.71 ± 0.02 eV


Start: C[C@@H]1C[C@H](C)C(C)(C)C[SiH2]1
- C=C(C)[C@@H](C)C[C@@H](C)[SiH2]C: barrier 4.64 ± 0.03 eV
- C=CCC(C)[SiH2]CC(C)C: barrier 4.73 ± 0.03 eV


Start: C#C/C(=C\C)C(=C)O
- C#C/C(=C\C)C(C)=O: barrier 2.48 ± 0.01 eV
- C=C=C=CC.C=C=O: barrier 2.59 ± 0.02 eV
- C#C/C(C=C)=C(/C)O: barrier 3.23 ± 0.01 eV


Start: COC#CC(C)(O)P
- COC(P)=C=C(C)O: barrier 1.62 ± 0.02 eV
- COC#CC(C)=P.O: barrier 2.19 ± 0.02 eV
- COC#CC(C)=O.P: barrier 3.01 ± 0.09 eV
- C#COC.CC(=O)P: barrier 3.24 ± 0.02 eV


Start: CC[C@@]1(C)CSC[C@@H]1[SiH3]
- C=C([SiH3])C(C)(CC)CS: barrier 3.30 ± 0.03 eV
- CC[C@@](C)(C=S)[C@H](C)[SiH3]: barrier 3.51 ± 0.09 eV
- CC/C(C)=C(\[SiH3])CSC: barrier 4.38 ± 0.03 eV
- C/C=C(\C)CSCC[SiH3]: barrier 4.50 ± 0.03 eV


Start: C[C@]1(F)[BH2-][OH+][C@@]1(C)O
- BO.C/C(O)=C(\C)F: barrier 0.44 ± 0.02 eV
- BC(C)(F)C(=C)O.O: barrier 3.44 ± 0.03 eV


Start: C=C[C@@]1(Cl)NS[C@H](N)[C@H]1C
- C=CC1=NS[C@H](N)[C@H]1C.Cl: barrier 0.95 ± 0.03 eV
- C=C[C@@](Cl)(NS)[C@H](C)C=N: barrier 2.58 ± 0.03 eV
- C=CC(Cl)(CC)NSC=N: barrier 4.54 ± 0.03 eV


Start: CC(C)C#COCCl
- CC(C)C(=C=O)CCl: barrier 2.99 ± 0.02 eV
- C#COCCl.C=CC: barrier 4.49 ± 0.02 eV


Start: S=CC1=CNC1
- N=CC1=CSC1: barrier 1.17 ± 0.02 eV
- C=C(C=N)C=S: barrier 1.23 ± 0.02 eV
- S/C=C1/C=NC1: barrier 2.76 ± 0.02 eV
- S/C=C1\C=NC1: barrier 3.08 ± 0.02 eV


Start: CC(C)CCCNS
- CC(C)CCC=N.S: barrier 3.33 ± 0.03 eV
- CC(C)C(S)CCN: barrier 3.89 ± 0.09 eV


Start: CP(C)(F)=C[CH-]C#N
- CC([CH-]C#N)P(C)F: barrier 1.16 ± 0.02 eV


Start: CCCC/C=C\C=O
- CCC/C=C\C=C/O: barrier 1.44 ± 0.01 eV
- CCCCC1C=CO1: barrier 2.35 ± 0.01 eV
- C=CC.C=CCC=O: barrier 2.58 ± 0.01 eV
- CCCC1CC=CO1: barrier 2.77 ± 0.01 eV
- CCCCC=C=CO: barrier 3.20 ± 0.01 eV